Isomers, calculated energies in eV (electronic energies, gas phase; best shapes found; ±0.04 eV)

CC(=O)CCC(=S)c1ccccc1 < CC(=O)C/C=C(/S)c1ccccc1 < C/C(O)=C/CC(=S)c1ccccc1 < C=C(O)CCC(=S)c1ccccc1 < CC1=CCC(=S)C2(C=CC=CC2)O1 < CC(=O)CCC(=S)C1=C=CC=CC1
0.00, 0.23, 0.37, 0.54, 1.52, 3.07

CNN1CC=C[C@H](C)[C@H]1C < C=CC(C)/C=C\CNNC < CN[NH+]1CC=C[C-](C)C1C
0.00, 1.01, 2.35